[R]C=CC1CC1: calculated barriers for 14 substituents R (gas phase, electronic energies; closed-shell steps only; lowest routes found; from a machine-learned potential)

R = phenoxy: C(=C\C1CC1)/Oc1ccccc1 → C=C(C)/C=C/Oc1ccccc1

| R | barrier (kJ/mol) | reaction energy (kJ/mol) |
|---|---|---|
| isopropyl | 293 ± 9 | -53 ± 1 |
| 4-methylphenyl | 294 ± 9 | -55 ± 2 |
| 2-thienyl | 295 ± 9 | -55 ± 3 |
| benzyl | 296 ± 9 | -53 ± 2 |
| 4-methoxyphenyl | 296 ± 9 | -55 ± 2 |
| 2-furyl | 296 ± 9 | -55 ± 2 |
| phenoxy | 297 ± 9 | -53 ± 2 |
| cyclopropyl | 298 ± 9 | -49 ± 1 |
| 4-pyridyl | 298 ± 9 | -54 ± 3 |
| methylthio | 299 ± 9 | -49 ± 2 |
| trimethylsilyl | 299 ± 9 | -48 ± 3 |
| trifluoromethoxy | 301 ± 9 | -49 ± 3 |
| chloromethyl | 303 ± 9 | -47 ± 2 |
| 2-hydroxyethyl | 304 ± 9 | -48 ± 1 |